Calculated reactions (electronic energies, gas phase; closed-shell steps only; machine-learned potential)

# CC(C)(C)C([SiH3])(P)Br
1. CC(C)(C)C(P)[SiH2]Br; activation energy 40.3 ± 0.6 kcal/mol
2. CC(C)(C)C([SiH3])=[PH2]Br; activation energy 41.0 ± 0.6 kcal/mol
3. Br.CC(C)(C)C([SiH3])=P; activation energy 44.2 ± 0.6 kcal/mol
4. CC([SiH3])(P)C(C)(C)Br; activation energy 53.3 ± 0.6 kcal/mol
5. CC(C)(C)C(=P)Br.[SiH4]; activation energy 72.7 ± 0.6 kcal/mol

# COCOC(C)(C)CC(C)S
1. C/C=C/C(C)(C)OCOC.S; activation energy 68.1 ± 0.8 kcal/mol
2. CC=S.COCOC(C)(C)C; activation energy 79.5 ± 0.8 kcal/mol
3. CC(C)CC(C)S.COC=O; activation energy 85.8 ± 2.1 kcal/mol
4. C.COCOC(C)(C)CC=S; activation energy 87.0 ± 2.2 kcal/mol

# COCC(CC(F)F)C(=O)O
1. COCC(/C=C\F)C(=O)O.F; activation energy 69.4 ± 0.8 kcal/mol
2. COCC(/C=C/F)C(=O)O.F; activation energy 70.0 ± 0.8 kcal/mol
3. COCCCC(F)F.O=C=O; activation energy 75.1 ± 0.8 kcal/mol
4. COCC(CC(F)F)=C(O)O; activation energy 75.8 ± 0.8 kcal/mol
5. C=C(F)F.COCC=C(O)O; activation energy 87.0 ± 0.8 kcal/mol
6. COCC(O)CC(F)F.[C-]#[O+]; activation energy 110.0 ± 0.8 kcal/mol

# CC1=C(SC#N)[C@H](C)[C@@H](N)N1
1. C#N.C=C1N[C@H](N)[C@@H](C)C1=S; activation energy 54.6 ± 0.9 kcal/mol
2. CC1=N[C@H](N)[C@@H](C)C1=S.[C-]#[NH+]; activation energy 56.5 ± 0.8 kcal/mol
3. CC1=N[C@H](N)[C@@H](C)[C@H]1SC#N; activation energy 76.8 ± 0.8 kcal/mol
4. CC/C(SC#N)=C(/C)NC=N; activation energy 101.4 ± 0.8 kcal/mol

# O=C1CON2CC1S2
1. [O-]C1=CC[N+](=S)OC1; activation energy 30.5 ± 2.1 kcal/mol
2. OC12CON3C[C-]1[S+]32; activation energy 70.6 ± 0.6 kcal/mol

# CC(F)CC1CC1
1. C=CCC1CC1.F; activation energy 59.7 ± 0.5 kcal/mol
2. C/C=C/C1CC1.F; activation energy 61.3 ± 0.5 kcal/mol
3. C=CCCC(C)F; activation energy 70.5 ± 2.1 kcal/mol
4. C=C(C)CC(C)F; activation energy 70.6 ± 2.1 kcal/mol

# C=C=C[C@H]1SC(=C)[C@@H]1P
1. C=C1C=CC(P)C(=S)C1; activation energy 38.5 ± 0.7 kcal/mol

# CCC(=O)[C@]1(C)CN(S)[C@@H]1C
1. CCC(=O)C1(C)C[NH+]([S-])C1C; activation energy 45.0 ± 0.8 kcal/mol
2. C/C=N/S.C=C(C)C(=O)CC; activation energy 53.8 ± 2.1 kcal/mol
3. C=CN(S)C/C(C)=C(/O)CC; activation energy 56.9 ± 0.8 kcal/mol
4. C=C.C[C@H]1N(S)C[C@@]1(C)C=O; activation energy 85.3 ± 0.8 kcal/mol